Isomers by computed energy, kcal/mol (gas phase, no zero-point energy; best shapes found; machine-learned potential, ±0.6 kcal/mol)

CC(C)/C(C=C=O)=C/N < CC1(C)C(=O)C=C1CN < CC(C)=C(C=C=O)CN < CC1(C)C(=O)CC12CN2 < CC1(C)C(O)=CC12CN2
0.0, 2.0, 4.3, 14.0, 27.3

CC(=O)CC(C)N < CC(C)(O)CC=N < C[C@@]1(O)C[C@H](N)C1
0.0, 7.5, 18.2

COP(=O)(O)OCC(=O)O < COP1(O)(O)OCC(=O)O1 < COP1(=O)OCC(O)(O)O1 < COP(=O)(O)OC=C(O)O
0.0, 10.0, 13.8, 23.7

COP(=O)(O)OCCl < C[OH+]P(=O)([O-])OCCl < COP(=O)([O-])[OH+]CCl < COP1(O)(O)OC1Cl < OP1(O)(OCCl)CO1
0.0, 28.8, 32.2, 43.9, 44.6

C[C@H](C=O)[C@H](S)CN < C/C(=C/O)C(N)CS < C/C(=C/O)C(S)CN
0.0, 3.6, 6.2

C=C1OCC12CN2 < C#CC1(CO)CN1 < C=COCC1=NC1 < C=[NH+][C-]1COC1=C
0.0, 6.0, 7.5, 19.3